Isomers by computed energy, kcal/mol (gas phase, electronic energies; best shapes found)

COc1cc2n(n1)CCC2 < C/C=C/c1cc(OC)n[nH]1 < C=CCc1cc(OC)n[nH]1 < C=CCC1C=C(OC)N=N1 ≈ COC1=C[C@@]2(C[C@H]2C)N=N1
0, 8 ± 1, 12 ± 1, 40 ± 1, 40 ± 1

O=[N+]([O-])c1ccn[nH]1 < O=NOc1ccn[nH]1 < [O-]/[N+](O)=C1\C=CN=N1 < N=N/C=C\C(=O)N=O
0, 1 ± 1, 26 ± 1, 34 ± 2

CCC[BH-](F)/[N+](C)=C(/C)BN < CCC(F)[BH2-]/[N+](C)=C(/C)BN < CCC(F)[BH2-]/[N+](C)=C/CBN
0, 39 ± 1, 43 ± 1

COCc1cc(N)n[nH]1 < COCc1cc(N)[nH]n1 < COCC1=NNC(=N)C1 < COCC1=CC(N)N=N1 < CO/C=C1\C=C(N)NN1 < COCC1=N[NH2+]C([NH-])=C1
0, 2 ± 1, 15 ± 1, 31 ± 1, 32 ± 1, 42 ± 1

C=C1CCC(C)(F)C=C1C < CC1=C[C@@]2(F)CC[C@]1(C)C2 < C=C1CC(F)(CC)C=C1C < C=CC1(F)CC(C)=C(C)C1 < C=C1C=C(F)CC1(C)CC
0, 1 ± 1, 3 ± 1, 8 ± 1, 9 ± 1

OB(O)c1cc(Br)n[nH]1 < OB(O)c1cc(Br)[nH]n1 < OB(O)C1C=C(Br)N=N1
0, 4 ± 1, 29 ± 1

CC(=O)Cc1ccn[nH]1 ≈ CC(=O)Cc1cc[nH]n1 < C/C(O)=C\c1ccn[nH]1 < CC(=O)CC1C=CN=N1
0, 0, 9 ± 1, 28 ± 1

CC1=NCCCNC1 < CC(C)=NCCC=N ≈ C=C1CNCCCN1 < C=C(C)NCCC=N
0, 4 ± 1, 4 ± 1, 8 ± 1

COCc1ccn[nH]1 ≈ COCc1cc[nH]n1 < COCC(=N)C=C=N
0, 0, 24 ± 1

CC(=O)c1ccn[nH]1 < CC(=O)c1cc[nH]n1 < C=C(O)c1ccn[nH]1 < CC(=O)C(=N)C=C=N < CC(=O)C1C=CN=N1
0, 1 ± 1, 15 ± 1, 28 ± 1, 34 ± 1